Computed reactions, easiest found (gas phase, no zero-point energy; relative to separate molecules; products apart, ions in contact; closed-shell steps only; from a machine-learned potential)

Reactions of C=C(O)ON1PN=C=C1S

| product | reaction energy (kcal/mol) | barrier (kcal/mol) |
|---|---|---|
| C=C([O-])O.SC1=C=[N+]=[PH]=N1 | -46.3 ± 2.1 | 2.6 ± 2.1 |

---

Reactions of C#CC(O)(OCC)N(C)C

| product | reaction energy (kcal/mol) | barrier (kcal/mol) |
|---|---|---|
| C#CC(=O)N(C)C.CCO | -4.1 ± 0.7 | 31.7 ± 0.7 |
| C#C.CCOC(=O)N(C)C | -12.4 ± 0.7 | 39.1 ± 0.7 |
| C=C=C(O)N(C)C.CC=O | 8.7 ± 0.7 | 47.7 ± 0.7 |
| CCOC(=C=CO)N(C)C | -2.4 ± 0.7 | 61.3 ± 0.8 |

---

Reactions of C=C=C([C@@H](C)N)[C@](C)(O)S

| product | reaction energy (kcal/mol) | barrier (kcal/mol) |
|---|---|---|
| C=C=C(C(C)=S)C(C)N.O | 12.3 ± 0.7 | 32.1 ± 0.7 |
| C=C=C(C(C)=O)C(C)N.S | 7.3 ± 0.7 | 44.2 ± 0.7 |
| C.C=C=C(C(O)=S)C(C)N | 6.6 ± 0.7 | 91.9 ± 2.1 |

---

Reactions of CC(C)(Cl)OC=O

| product | reaction energy (kcal/mol) | barrier (kcal/mol) |
|---|---|---|
| CC(C)=O.O=CCl | 15.5 ± 0.5 | 40.4 ± 0.5 |
| C=C(C)Cl.O=CO | 15.4 ± 0.5 | 50.3 ± 0.5 |
| CC(=O)Cl.CC=O | 14.0 ± 0.5 | 88.0 ± 0.5 |

---

Reactions of NOC(N)F.O=C1OC2=CON12

| product | reaction energy (kcal/mol) | barrier (kcal/mol) |
|---|---|---|
| NOC(F)[NH2+]/C([O-])=N\OC=C=O | -48.2 ± 0.8 | 5.4 ± 0.9 |
| NOC(F)NC(=O)OC1=NOC1 | -81.5 ± 0.8 | 6.4 ± 0.8 |

---

Reactions of F[C@@]12C[Si@@H]1S2.O=C=C=C(S)S

| product | reaction energy (kcal/mol) | barrier (kcal/mol) |
|---|---|---|
| [O-]C#CC(S)(S)C1(F)C[SiH]=[S+]1 | 7.1 ± 2.1 | 23.9 ± 2.1 |

---

Reactions of CC[C@@H]1[C@@H](O)N(SC)C1(C)C

| product | reaction energy (kcal/mol) | barrier (kcal/mol) |
|---|---|---|
| CCC1=CN(SC)C1(C)C.O | 23.6 ± 0.8 | 65.3 ± 0.8 |
| C/C=C/C(C)(C)N([C]O)SC.[H][H] | 57.3 ± 0.8 | 92.3 ± 0.8 |

---

Reactions of CCO/C(CC)=C(/OC)ON

| product | reaction energy (kcal/mol) | barrier (kcal/mol) |
|---|---|---|
| C=C.CCC(=O)C(OC)ON | 2.4 ± 0.8 | 48.2 ± 0.8 |
| C=C.CC/C(O)=C(\OC)ON | 13.8 ± 0.8 | 68.2 ± 0.8 |

---

Reactions of C=C(S)C#CC(=S)CC

| product | reaction energy (kcal/mol) | barrier (kcal/mol) |
|---|---|---|
| CCC1=C=C=C(S)CS1 | 27.9 ± 0.6 | 38.1 ± 0.6 |
| CCC(=S)C#CC(C)=S | -3.4 ± 0.6 | 56.7 ± 0.6 |
| C=C.C=C(S)C=C=C=S | 25.4 ± 0.6 | 59.5 ± 0.7 |
| C=C1S/C1=C/C(=S)CC | -4.3 ± 0.6 | 62.3 ± 0.6 |
| C/C=C(/[S-])C#CC(C)=[SH+] | 32.1 ± 2.1 | 65.8 ± 0.7 |
| CCC(S)=C=C1C=C1S | 38.0 ± 0.6 | 73.8 ± 0.7 |
| C=C=C=C=C(CC)SS | 15.9 ± 0.7 | 74.4 ± 0.9 |

---

Reactions of CC(C)=C(O)C(C)(O)N(C)O

| product | reaction energy (kcal/mol) | barrier (kcal/mol) |
|---|---|---|
| C=NC(C)(O)C(O)=C(C)C.O | -20.9 ± 0.8 | 65.5 ± 0.8 |
| CC(=O)C(O)=C(C)C.CNO | 9.7 ± 0.8 | 69.0 ± 0.8 |
| C.CC(C)=C(O)C(=O)N(C)O | 1.7 ± 0.8 | 87.3 ± 0.8 |

---

Reactions of BCCN=C=C(C)SC

| product | reaction energy (kcal/mol) | barrier (kcal/mol) |
|---|---|---|
| CS/C(C)=C\N1BCC1 | -42.9 ± 0.6 | 16.2 ± 0.6 |
| BC=C.CSC(C)C#N | -7.4 ± 0.6 | 30.4 ± 0.6 |
| BC=C.CSC(C)=C=N | 16.9 ± 0.6 | 51.5 ± 0.7 |
| B=C.C=N/C=C(/C)SC | 30.0 ± 0.6 | 58.2 ± 0.6 |

---

Reactions of C=C(C=N)CC1(C)CCCO1

| product | reaction energy (kcal/mol) | barrier (kcal/mol) |
|---|---|---|
| N/C=C1\CCC2(CCCO2)C1 | -11.0 ± 0.8 | 74.0 ± 0.8 |
| C#N.C=CCC1(C)CCCO1 | 13.3 ± 0.8 | 103.6 ± 0.8 |
| C=C(C=N)/C=C(\C)OCCC | 12.9 ± 0.8 | 112.5 ± 0.8 |
| C.C=C(C=N)/C=C1\CCCO1 | 17.9 ± 0.8 | 119.2 ± 0.8 |